Loss of carbon monoxide, calculated barrier and reaction energy (gas phase, electronic energies; products apart; closed-shell steps only; from a machine-learned potential)

barrier, reaction energy in kcal/mol
O=C=C=CCS | C1=CSC1.[C-]#[O+] | 47 ± 1 | -12 ± 1
N=C(C=S)CC=O | C=C(N)C=S.[C-]#[O+] | 49 ± 1 | -4 ± 1
COB1COC(O)C1=O | COBCOC=O.[C-]#[O+] | 56 ± 1 | -8 ± 1
C=C(O)C(=O)C=O | C=C(O)[C]O.[C-]#[O+] | 65 ± 1 | 52 ± 1
C=C(O)C(=O)C=O | C=C(O)C=O.[C-]#[O+] | 66 ± 1 | -3 ± 1
CBC(O)=C=O | CBC=O.[C-]#[O+] | 70 ± 1 | 6 ± 1
O=C1CC2CN12 | C=CN=C.[C-]#[O+] | 74 ± 2 | -5 ± 1
O=C=CC#CC1CC1 | C#CC=C1CC1.[C-]#[O+] | 85 ± 1 | 13 ± 1
CS[C@@H](C)C[C@H](P)C(=O)F | CS[C@@H](C)C[C@@H](F)P.[C-]#[O+] | 97 ± 1 | 22 ± 1
CCC(=O)C1(OC)C[BH2-][NH2+]C1 | CCC1(OC)C[BH2-][NH2+]C1.[C-]#[O+] | 99 ± 2 | 6 ± 1
CC(C)C(=O)OC(C)(C)C | CC(C)OC(C)(C)C.[C-]#[O+] | 105 ± 1 | 25 ± 1